Easiest reactions found, calculated (gas phase, electronic energies; products in contact; ±0.6 kcal/mol)

Reactant: CC(C)(C)[O+]1CC1CN
Product: CC(C)(C)OCCC=[NH2+]
Reaction energy: -36.2 kcal/mol
Barrier: 23.2 kcal/mol

Reactant: CC(C)(C)[O+]1CC1CN
Product: CC(C)(C)OC1C[NH2+]C1
Reaction energy: -20.9 kcal/mol
Barrier: 33.9 kcal/mol

Reactant: CC(C)(C)[O+]1CC1CN
Product: C.CC(C)=[O+]C/C=C\N
Reaction energy: -10.8 kcal/mol
Barrier: 109.6 kcal/mol